Addition: 25 computed examples (electronic energies, gas phase; relative to separate molecules; closed-shell steps only; machine-learned potential)

(barrier, reaction energy; kcal/mol)
C=[O+][O-].COC(C)=N | CO/C(C)=N\COO | -0.8 ± 0.6 | -41.8 ± 0.6
CC(=N)C(C)(C)C.CC(=O)O | CC(=O)OC(C)(N)C(C)(C)C | 6.3 ± 0.8 | -10.3 ± 0.8
C1=CCC=C1.CC(=N)C=O | CC(N)(C=O)C1C=CC=C1 | 19.4 ± 0.7 | -17.6 ± 0.7
CC(=N)P(C)C.S | CP(C)C(C)(N)S | 23.2 ± 0.5 | -15.8 ± 0.5
CC(=N)CC(C)=O.NN | CC(=N)CC(C)(O)NN | 33.4 ± 0.6 | -12.5 ± 0.6
CC(=N)C(N)=O.CS | CSC(N)(O)C(C)=N | 33.8 ± 0.6 | 5.0 ± 0.6
CC=N.NO | CC(N)ON | 40.3 ± 0.4 | -19.1 ± 0.3
CC(=N)S.CCO | CCOC(C)(N)S | 41.7 ± 0.5 | -12.2 ± 0.5
C=C/C=C\OC.N=CC[SiH3] | C/C=C\C(OC)[SiH2]CC=N | 41.8 ± 0.7 | -24.0 ± 0.7
C=P.N=CCO | N=CCOCP | 42.9 ± 0.4 | -9.6 ± 0.4
CC(=N)[N+](=O)[O-].[SiH4] | C/C(N[SiH3])=[N+](\[O-])O | 43.4 ± 0.5 | -27.0 ± 0.5
C=C1CCPO1.C[C@H]1C=C[C@@H]1Br | C[C@@H]1C(Br)=C[C@@H]1[C@]1(C)CCPO1 | 43.7 ± 0.8 | -24.9 ± 0.8
CC(=N)c1cccs1.CC(=O)O | CC(=N)C1(OC(C)=O)CC=CS1 | 46.2 ± 0.8 | 10.7 ± 0.8
N=CC[SiH3].c1ccoc1 | [SiH3]/C=C\NC1C=COC1 | 46.4 ± 0.6 | -0.6 ± 0.6
C1=CCC=C1.CC(=N)Br | C=C(Br)NC1CC=CC1 | 46.7 ± 0.6 | -5.9 ± 0.6
C=CC(=C)C.N=CCBr | CC(C)=CCC(Br)C=N | 47.6 ± 2.1 | -23.7 ± 0.6
C=CO.COCC(C)=N | C=C(COC)NCCO | 48.7 ± 0.6 | -10.2 ± 0.6
N=CCB(O)O.O | NC(O)CB(O)O | 49.2 ± 0.5 | -12.1 ± 0.5
C=CC=C.CC(=N)[SiH3] | C/C=C/C[SiH2]C(C)=N | 49.4 ± 0.6 | -31.4 ± 0.6
CP(C)CC=N.[SiH4] | CP(C)CC(N)[SiH3] | 50.7 ± 0.5 | -19.4 ± 0.5
C=CO.N=CCCN | CC(O)NCCC=N | 51.3 ± 0.6 | -21.9 ± 0.6
C=CCC=N.P | C=CCCNP | 56.6 ± 0.4 | -21.1 ± 0.4
COCCC=N.c1cc[nH]c1 | COC[C@H](C=N)[C@@H]1C=CCN1 | 59.7 ± 0.8 | 5.1 ± 0.8
C1=CCC=C1.CC(=N)NC(C)=O | CC(=N)N(C(C)=O)C1C=CCC1 | 61.9 ± 0.8 | -8.5 ± 0.8
CC=N.CS | CCNSC | 73.0 ± 0.4 | -7.4 ± 0.4